Computed reactions and their energies (electronic energies, gas phase; relative to separate molecules; products apart, ions in contact; closed-shell steps only)

reaction, reaction energy (kcal/mol)
CC(O)C1=C(F)CCC1>>C/C=C1\CCCC1(O)F,-8.7 ± 0.6
CC(O)C1=C(F)CCC1>>C[C@@H]1O[C@]12CCC[C@@H]2F,10.2 ± 0.6
CC(O)C1=C(F)CCC1>>CC=O.FC1=CCCC1,16.2 ± 0.6
CC(O)C1=C(F)CCC1>>C.O=CC1=C(F)CCC1,8.8 ± 0.6
CC(O)C1=C(F)CCC1>>CC(=O)C1C=CCC1.F,-0.2 ± 0.6
CC(O)C1=C(F)CCC1>>CC(O)C1=C=CCC1.F,73.1 ± 0.6
CC1(C)CC1S.O=C1[BH2-][N+](=S)C1>>CC1(C)CC1S[N+]1(S)[BH2-]C(=O)C1,-21.7 ± 2.2
CC1(C)CC1S.O=C1[BH2-][N+](=S)C1>>CC1(C)CC1S[N+]1(CC=O)[BH2-]S1,-41.8 ± 2.2
O=[N+]([O-])C(Cl)CCC[O-]>>O=[N+]([O-])C1CCCO1.[Cl-],-48.3 ± 0.6
O=[N+]([O-])C(Cl)CCC[O-]>>O=[N+]([O-])/C=C/CCO.[Cl-],-35.5 ± 0.6
O=[N+]([O-])C(Cl)CCC[O-]>>O=N[O-].OCC/C=C\Cl,-20.4 ± 0.6
O=[N+]([O-])C(Cl)CCC[O-]>>C=CCO.[O-][N+]([O-])=CCl,0.4 ± 0.6